Easiest reactions found, calculated (electronic energies, gas phase; reactants and products apart; from a machine-learned potential, ±0.8 kcal/mol)

O=C(F)C#CCl.OC/C(O)=C/S

| product | reaction energy (kcal/mol) | barrier (kcal/mol) |
|---|---|---|
| O=C(F)/C(=C\Cl)C(O)(C=S)CO | -42.8 | 24.8 |
| O=C(F)/C(=C\Cl)C(S)C(=O)CO | -54.4 | 31.6 |
| O=CF.OCC(O)(C#CCl)C=S | +3.2 | 68.7 |